Computed reactant, transition state and product (gas phase, no zero-point energy; machine-learned potential, ±0.02 eV)

CC(C)(F)CC1CN1 → CC(C)=CC1CN1.F (loss of hydrogen fluoride)

20
reactant, positions in Å
C -2.07 0.91 -0.83
C -1.01 -0.02 -0.28
C -1.47 -0.73 0.98
F -0.81 -1.02 -1.25
C 0.33 0.70 -0.11
C 1.39 -0.11 0.58
C 2.77 -0.14 0.03
N 1.90 -1.34 -0.05
H -1.70 1.40 -1.73
H -2.96 0.34 -1.08
H -2.32 1.67 -0.10
H -1.58 -0.02 1.80
H -0.74 -1.49 1.27
H -2.43 -1.21 0.80
H 0.66 0.98 -1.11
H 0.16 1.62 0.44
H 1.28 -0.20 1.65
H 3.61 -0.24 0.70
H 2.95 0.41 -0.88
H 1.51 -1.42 -0.98

20
transition state, 2.47 eV above the reactant
C -2.12 1.08 -0.56
C -1.01 0.24 -0.05
C -1.37 -1.01 0.67
F -0.55 -0.67 -1.85
C 0.31 0.75 -0.04
C 1.38 0.08 0.75
C 2.72 -0.08 0.15
N 1.85 -1.25 0.33
H -1.75 1.84 -1.24
H -2.87 0.48 -1.06
H -2.57 1.57 0.30
H -1.68 -0.70 1.68
H -0.52 -1.68 0.77
H -2.20 -1.51 0.19
H 0.25 0.21 -1.16
H 0.39 1.83 -0.19
H 1.33 0.18 1.83
H 3.60 -0.07 0.78
H 2.86 0.30 -0.85
H 1.41 -1.47 -0.56

20
product, 0.50 eV relative to the reactant
C -2.10 1.20 -0.38
C -1.00 0.39 0.23
C -1.42 -0.82 1.00
F -0.10 -0.86 -2.45
C 0.29 0.73 0.07
C 1.43 -0.01 0.70
C 2.73 -0.10 0.01
N 1.89 -1.30 0.15
H -1.72 2.07 -0.91
H -2.69 0.60 -1.07
H -2.79 1.54 0.40
H -1.99 -0.52 1.88
H -0.58 -1.42 1.33
H -2.09 -1.44 0.40
H -0.22 -0.34 -1.68
H 0.53 1.62 -0.49
H 1.43 -0.00 1.78
H 3.64 -0.12 0.59
H 2.80 0.35 -0.97
H 1.42 -1.48 -0.73

Bond lengths, start to saddle to product (Å; atoms in order): C2-F4 1.41, 2.07, 3.08; C5-H15 1.09, 1.25, 2.12; F4-H15 2.49, 1.37, 0.93